Calculated relative energies of isomers, kJ/mol (gas phase, electronic energies; best shapes found; from a machine-learned potential, ±2 kJ/mol)

CCCC1OB1N  0
CCCC(=O)BN  25
NBCCCC=O  31
CC/C=C(\O)BN  46
CCCC1(O)BN1  194

---

C=CC(C)[SiH](F)F  0
C=C[Si@@H](F)[C@H](C)F  219
C[C@@H]1C[C@H](F)[Si@@H]1F  234
C[C@@H]1[C@H](CF)[Si@H]1F  288

---

CSC(=S)C(=O)O  0
CSC(=O)C(=O)S  18
CSC(=O)C(O)=S  26
CSC1(O)SC1=O  129

---

O=CC1CCC(=O)N1  0
C=C[C-]1[NH+]=CC(O)O1  266
O[C@@H]1OC2=CC[C@H]1N2  393